Computed reactions and barriers (gas phase, electronic energies; products apart; closed-shell steps only; machine-learned potential)

C/[C:1](C=O)=C(\F)[N:2](CN)[NH:3][SH:4] → C[CH:1](C=O)/C(F)=[N:2]/CN.[NH:3]=[S:4] (fragmentation): broken N2–N3, S4–H5; formed C1–H5; ΔE = 8.8 ± 2.1 kcal/mol   activation energy 24.9 ± 0.8 kcal/mol

C/C(C=O)=C(\F)[N:1](CN)N[SH:2] → C/C(C=O)=C(\F)[NH+:1](CN)N[S-:2] ([1,3] hydrogen shift): broken S2–H3; formed N1–H3; ΔE = 32.9 ± 0.8 kcal/mol   activation energy 38.2 ± 0.8 kcal/mol

C/[C:1](C=O)=C(\F)[N:2](NS)[CH2:3][NH2:4] → C[CH:1](C=O)/C(F)=[N:2]\NS.[CH2:3]=[NH:4] (fragmentation): broken N2–C3, N4–H5; formed C1–H5; ΔE = 18.9 ± 0.8 kcal/mol   activation energy 39.2 ± 0.8 kcal/mol

C/[C:1](C=O)=C(\F)[N:2](NS)[CH2:3][NH2:4] → C[CH:1](C=O)/C(F)=[N:2]/NS.[CH2:3]=[NH:4] (fragmentation): broken N2–C3, N4–H5; formed C1–H5; ΔE = 15.9 ± 0.8 kcal/mol   activation energy 41.7 ± 0.8 kcal/mol

C/C(C=O)=C(\F)[N:1](NS)[CH2:2][NH2:3] → C/C(C=O)=C(\F)[NH:1]NS.[CH2:2]=[NH:3] (fragmentation): broken N1–C2, N3–H4; formed N1–H4; ΔE = 22.4 ± 0.8 kcal/mol   activation energy 70.4 ± 0.8 kcal/mol


O=C1CO[PH:1][CH:2]1[Cl:3] → O=C1CO[P:1]=[CH:2]1.[ClH:3] (loss of hydrogen chloride): broken P1–H4, C2–Cl3; formed Cl3–H4; ΔE = 0.6 ± 0.5 kcal/mol   activation energy 54.3 ± 2.1 kcal/mol

O=[C:1]1CO[PH:2][CH:3]1Cl → O=[CH:1]CO/[P:2]=[CH:3]/Cl (rearrangement): broken C1–C3, P2–H4; formed C1–H4; ΔE = 20.5 ± 0.5 kcal/mol   activation energy 59.0 ± 0.5 kcal/mol

O=C1C[O:1][PH:2][CH:3]1[Cl:4] → O=C1C[O:1][CH:3]1[PH:2][Cl:4] (rearrangement): broken O1–P2, C3–Cl4; formed O1–C3, P2–Cl4; ΔE = 16.8 ± 0.5 kcal/mol   activation energy 61.1 ± 0.5 kcal/mol

ClC1[C:2](=[O:1])CO[PH:3]1 → Cl[C@H]1[C@@:2]2([OH:1])CO[P:3]12 (rearrangement): broken P3–H4; formed O1–H4, C2–P3; ΔE = 23.5 ± 0.5 kcal/mol   activation energy 65.9 ± 2.1 kcal/mol

Cl[CH:4]1[C:2](=[O:1])CO[PH:3]1 → Cl[C:4]1=[PH:3]2OC[C:2]21[OH:1] (rearrangement): broken C4–H5; formed O1–H5, C2–P3; ΔE = 61.5 ± 0.5 kcal/mol   activation energy 75.3 ± 0.5 kcal/mol

ClC1PO[CH2:2]C1=[O:1] → ClC1PO[CH:2]=C1[OH:1] ([1,3] hydrogen shift): broken C2–H3; formed O1–H3; ΔE = 8.3 ± 0.5 kcal/mol   activation energy 79.1 ± 0.5 kcal/mol


CC(=N)[C:1]1([NH2:2])CC[O:3][CH2:4][O:5]1 → CC(=N)[C:1](CC[OH:3])=[NH:2].[CH2:4]=[O:5] (loss of formaldehyde): broken C1–O5, N2–H6, O3–C4; formed O3–H6; ΔE = 25.1 ± 0.7 kcal/mol   activation energy 49.8 ± 0.7 kcal/mol

CC(=N)[C:1]1([NH2:2])CCOC[O:3]1 → CC(=N)[C:1](CCOC[OH:3])=[NH:2] (rearrangement): broken C1–O3, N2–H4; formed O3–H4; ΔE = 11.6 ± 0.7 kcal/mol   activation energy 57.4 ± 0.7 kcal/mol

NC1(C([CH3:1])=[NH:2])CCOCO1 → NC1(C(=[CH2:1])[NH2:2])CCOCO1 ([1,3] hydrogen shift): broken C1–H3; formed N2–H3; ΔE = 8.2 ± 0.7 kcal/mol   activation energy 76.7 ± 0.7 kcal/mol

CC(=N)[C:1]1([NH2:2])CCO[CH2:3][O:4]1 → CC(=N)[C:1](CCO[CH2:3][NH2:2])=[O:4] (rearrangement): broken C1–N2, C3–O4; formed N2–C3; ΔE = 6.1 ± 0.7 kcal/mol   activation energy 79.1 ± 0.7 kcal/mol

CC(=N)C1(N)OC[O:3][CH2:2][CH2:1]1 → CC(=N)C(N)(OC[OH:3])[CH:1]=[CH2:2] (rearrangement): broken C1–H4, C2–O3; formed O3–H4; ΔE = 11.1 ± 0.7 kcal/mol   activation energy 85.8 ± 0.7 kcal/mol

CC(=N)[C:1]1([NH2:2])OCOC[CH2:3]1 → CC(=N)[C:1](OCOC[CH3:3])=[NH:2] (rearrangement): broken C1–C3, N2–H4; formed C3–H4; ΔE = 10.3 ± 0.7 kcal/mol   activation energy 104.5 ± 0.7 kcal/mol


C#C[C@:1](O)(C=[CH2:2])[C@@H:3](Br)[CH2:4]C → C#C/[C:1](O)=C/[CH3:2].C/[CH:4]=[CH:3]/Br (fragmentation): broken C1–C3, C4–H5; formed C2–H5; ΔE = 18.8 ± 0.7 kcal/mol   activation energy 57.4 ± 0.7 kcal/mol

C#C[C@]([C@@H](Br)CC)([OH:1])[CH:2]=[CH2:3] → C#C[C@]1([C@@H](Br)CC)[O:1][C@@H:2]1[CH3:3] (rearrangement): broken O1–H4; formed O1–C2, C3–H4; ΔE = 6.2 ± 0.7 kcal/mol   activation energy 69.5 ± 0.7 kcal/mol

C=C[C@]([C@@H](Br)CC)([C:2]#[CH:1])[OH:3] → C=C[C@]1([C@@H](Br)CC)[C:2](=[CH2:1])[O:3]1 (rearrangement): broken O3–H4; formed C1–H4, C2–O3; ΔE = -0.2 ± 0.7 kcal/mol   activation energy 72.8 ± 0.7 kcal/mol

C#[C:1][C@@:2](C=C)([C@H](Br)CC)[OH:3] → C#[CH:1].C=C[C:2](C(Br)CC)=[O:3] (loss of acetylene): broken C1–C2, O3–H4; formed C1–H4; ΔE = 11.2 ± 0.7 kcal/mol   activation energy 78.9 ± 0.7 kcal/mol

C#C[C@:1]([C@@H](Br)CC)([OH:2])[CH:3]=C → C#C[C:1](C(Br)CC)=[C:3]=C.[OH2:2] (loss of water): broken C1–O2, C3–H4; formed O2–H4; ΔE = 21.5 ± 0.7 kcal/mol   activation energy 82.4 ± 0.7 kcal/mol

C#C[C@:1](C=C)([OH:2])[C@H:3](Br)CC → C#C[C:1](C=C)=[O:2].CC[CH2:3]Br (fragmentation): broken C1–C3, O2–H4; formed C3–H4; ΔE = 10.4 ± 0.7 kcal/mol   activation energy 88.2 ± 0.7 kcal/mol


C/C(N=[CH2:1])=C(\[SiH3])[SH:2] → C/C(=N/[CH3:1])C([SiH3])=[S:2] ([1,5] hydrogen shift): broken S2–H3; formed C1–H3; ΔE = 1.6 ± 0.5 kcal/mol   activation energy 27.3 ± 0.5 kcal/mol

C/C(N=[CH2:1])=[C:2](\[SiH3])S → CC1=N[CH2:1][C:2]1([SiH3])S (ring closure (ring of 4)): formed C1–C2; ΔE = 1.3 ± 0.5 kcal/mol   activation energy 40.7 ± 0.5 kcal/mol

C/C(N=[CH2:1])=[C:2](\[SiH3])[SH:3] → CC1=N[CH2:1][S:3][CH:2]1[SiH3] (rearrangement): broken S3–H4; formed C1–S3, C2–H4; ΔE = -23.9 ± 0.5 kcal/mol   activation energy 44.8 ± 0.5 kcal/mol

C/C(N=[CH2:1])=C(/S)[SiH3:2] → C/C(=N\[CH3:1])C(S)=[SiH2:2] ([1,5] hydrogen shift): broken Si2–H3; formed C1–H3; ΔE = 14.3 ± 0.5 kcal/mol   activation energy 68.7 ± 0.5 kcal/mol


Cc1cc(C([NH2:1])=[O:2])[nH]n1 → Cc1cc(C(=[NH:1])[OH:2])[nH]n1 ([1,3] hydrogen shift): broken N1–H3; formed O2–H3; ΔE = 14.7 ± 0.6 kcal/mol   activation energy 49.5 ± 0.6 kcal/mol

Cc1cc(C(N)=O)[nH:1][n:2]1 → Cc1cc(C(N)=O)[n:1][nH:2]1 ([1,5] hydrogen shift): broken N1–H3; formed N2–H3; ΔE = -1.0 ± 0.6 kcal/mol   activation energy 50.4 ± 0.6 kcal/mol

Cc1c[c:1](C(N)=O)[nH:2]n1 → CC1=C[CH:1](C(N)=O)[N:2]=N1 ([1,5] hydrogen shift): broken N2–H3; formed C1–H3; ΔE = 28.7 ± 0.6 kcal/mol   activation energy 55.5 ± 0.6 kcal/mol

Cc1c[c:1]([C:2](=O)[NH2:3])[nH]n1 → Cc1c[cH:1][nH]n1.O=[C:2]=[NH:3] (loss of isocyanic acid): broken C1–C2, N3–H4; formed C1–H4; ΔE = 20.0 ± 0.6 kcal/mol   activation energy 78.9 ± 0.7 kcal/mol